Lowest calculated barriers found (gas phase, electronic energies; relative to separate molecules; from a machine-learned potential)

COO.O=C(CC1CCC1)OO

| product | reaction energy (kcal/mol) | barrier (kcal/mol) | kind |
|---|---|---|---|
| COOC(O)(CC1CCC1)OO | -2 ± 1 | 38 ± 1 | addition |
| COCC(CCO)CC(=O)OO | -77 ± 1 | 80 ± 2 |  |